Isomers, calculated energies in kcal/mol (electronic energies, gas phase; best shapes found; machine-learned potential)

B/N=C(/C)C(=C)CCC < BN(CCC)C(C)=C=C < C=C1[BH2-][NH+](CCC)C1=C
0, 19 ± 1, 31 ± 1

---

CS(=O)(=O)CN=O < CS(=O)CON=O < CS(=O)C[N+](=O)[O-] < C=[N+]([O-])OS(C)=O < C[S+](O)C=[N+]([O-])[O-] < [CH2-][S+](O)C[N+](=O)[O-]
0, 17 ± 1, 18 ± 1, 29 ± 1, 36 ± 1, 46 ± 1

---

C=C1CCCN(C#N)C1=C < C=C=C1CCCN=C=NC1 < C#CC(=C)CCCN=C=N
0, 29 ± 1, 35 ± 1

---

C=C1NB[SiH](S)N1 < CC1=N[SiH](S)BN1 < CC1=[NH+]B[SiH]([S-])N1 < BN/C(C)=N\[SiH]=S
0, 2 ± 1, 4 ± 1, 9 ± 1

---

C#COCC(=O)CC(=O)Cl < C#COCC1(Cl)CC(=O)O1 < C#COCC1(Cl)C=C(O)O1
0, 4 ± 1, 36 ± 1

---

C/C(N=O)=C1\COC(C)O1 < C/C(N=O)=C1\COCCO1 < C=CO/C(CO)=C(/C)N=O < C=CO[C@@]1([C@H](C)N=O)CO1 < CC1(N=O)CC=[O+][C-]1CO
0, 13 ± 1, 25 ± 1, 34 ± 1, 53 ± 2

---

CCc1cc(Cl)c(CC)[nH]1 < CCc1cc(Cl)cn1CC < CCC1=NC(CC)C(Cl)=C1 < CCC1=CC(Cl)C(CC)=N1 < CCC1=CC(Cl)(CC)C=N1
0, 6 ± 1, 11 ± 1, 13 ± 1, 17 ± 1

---

Cc1cc(S)sn1 < CC1=NSC(=S)C1 < C=C1CC(=S)SN1
0, 9 ± 1, 24 ± 1

---

N/C(O)=C\SP < O/C(=C/S)NP < [NH3+]/C([O-])=C\SP
0, 10 ± 1, 20 ± 1

---

O=CCNC(=O)NS < O=C(/N=C/CO)NS < O=C(NS)NC1CO1 < O/C(=N/S)NC1CO1 < O=C(N[S-])/[NH+]=C/CO ≈ O/C(=N/C1CO1)NS
0, 9 ± 1, 18 ± 1, 32 ± 1, 33 ± 1, 33 ± 1